Computed activation energies (gas phase, no zero-point energy; closed-shell steps only)

reactant: C(=N\C([CH2:1]Oc1cccc[cH:3]1)=[O:2])/C1CO1
product: C(=N\C(=[CH:1]\Oc1cccc[cH:3]1)[OH:2])/C1CO1
bonds: broken C1-H4, C3-H5; formed O2-H5, C3-H4
barrier: 57.8 ± 1.1 kcal/mol

reactant: O=C(COc1ccccc1)/N=C/[CH:1]1[CH2:2][O:3]1
product: O=C(COc1ccccc1)/N=C/[C:1]([CH3:2])=[O:3]
bonds: broken C1-H4, C2-O3; formed C2-H4
barrier: 65.5 ± 2.3 kcal/mol

reactant: CC(=O)CC(/N=C\[CH2:2]C#N)=[O:1]
product: CC(=O)C/C(=N/C=[CH:2]/C#N)[OH:1]
bonds: broken C2-H3; formed O1-H3
barrier: 30.8 ± 0.8 kcal/mol

reactant: N#CC/C=N\C(=O)CC([CH3:1])=[O:2]
product: N#CC/C=N\C(=O)CC(=[CH2:1])[OH:2]
bonds: broken C1-H3; formed O2-H3
barrier: 70.3 ± 0.8 kcal/mol

reactant: CC(=O)[CH2:1][C:2](=O)/N=C\[CH2:3]C#N
product: CC(=O)[CH3:1].N#C/[CH:3]=C\N=[C:2]=O
bonds: broken C1-C2, C3-H4; formed C1-H4
barrier: 71.7 ± 0.8 kcal/mol

reactant: N#CC/C=N\C(=O)[CH2:1][C:2](=O)[CH3:3]
product: N#CC/C=N\C(=O)[CH3:1].O=[C:2]=[CH2:3]
bonds: broken C1-C2, C3-H4; formed C1-H4
barrier: 91.7 ± 0.8 kcal/mol

reactant: C=CC/[CH:3]=N/[C:2](=O)[CH2:1][SH:4]
product: C=CC[CH2:3]N=[C:2]=O.[CH2:1]=[S:4]
bonds: broken C1-C2, S4-H5; formed C3-H5
barrier: 45.3 ± 0.6 kcal/mol

reactant: SCC(/N=[CH:2]/C[CH:3]=[CH2:4])=[O:1]
product: SCC1=N[C@H:2]2C[C@@H:3]2[CH2:4][O:1]1
bonds: formed O1-C4, C2-C3
barrier: 48.2 ± 0.6 kcal/mol

reactant: C=CC/C=[N:3]/[C:2](=O)[CH2:1]S
product: C=CC/C=[N:3]/[CH2:1]S.[O+]#[C-:2]
bonds: broken C1-C2, C2-N3; formed C1-N3
barrier: 90.3 ± 2.1 kcal/mol

reactant: C=CC/C=N/[C:1](C[SH:3])=[O:2]
product: C=CC[CH-][N+]#[C:1]C[S:3][OH:2]
bonds: broken C1-O2, S3-H4; formed O2-S3, O2-H4
barrier: 106.4 ± 2.1 kcal/mol

reactant: O=[C:2]([CH2:1][SiH3:5])/[N:3]=[CH:4]\[N+:6](=O)[O-:7]
product: O=[C:2]=[CH2:1].O=[N:6][O:7][SiH3:5].[N:3]#[CH:4]
bonds: broken C1-Si5, C2-N3, C4-N6; formed Si5-O7
barrier: 44.5 ± 0.7 kcal/mol

reactant: O=C(CCO)/[N:1]=C/[CH2:2][CH2:3][OH:4]
product: O=C(CCO)[NH:1]C=[CH2:2].[CH2:3]=[O:4]
bonds: broken C2-C3, O4-H5; formed N1-H5
barrier: 39.2 ± 0.7 kcal/mol

reactant: O=[C:1](CC[OH:3])/[N:2]=C/CCO
product: O=[C:1]1CC[O:3]1.OCCC=[NH:2]
bonds: broken C1-N2, O3-H4; formed C1-O3, N2-H4
barrier: 51.6 ± 0.7 kcal/mol

reactant: O=C(CCO)/N=C/[CH2:1][CH2:2][OH:3]
product: O=C(CCO)/N=C/[CH:1]=[CH2:2].[OH2:3]
bonds: broken C1-H4, C2-O3; formed O3-H4
barrier: 61.0 ± 0.7 kcal/mol

reactant: OCC/C=N/C([CH2:1]CO)=[O:2]
product: OCC/C=N/C(=[CH:1]\CO)[OH:2]
bonds: broken C1-H3; formed O2-H3
barrier: 69.3 ± 0.7 kcal/mol

reactant: O=C(CCO)/N=C/[CH2:1][CH2:2][OH:3]
product: O=C(CCO)/N=C/[CH3:1].[CH2:2]=[O:3]
bonds: broken C1-C2, O3-H4; formed C1-H4
barrier: 95.7 ± 0.7 kcal/mol

reactant: O=C(/N=C/CCO)[CH2:1][CH2:2][OH:3]
product: O=C(/N=C/CCO)[CH3:1].[CH2:2]=[O:3]
bonds: broken C1-C2, O3-H4; formed C1-H4
barrier: 100.6 ± 0.8 kcal/mol

reactant: CP(C)CC(/N=C\[CH:2]1CC1)=[O:1]
product: CP(C)C/C(=N/C=[C:2]1CC1)[OH:1]
bonds: broken C2-H3; formed O1-H3
barrier: 42.1 ± 0.8 kcal/mol

reactant: CP(C)CC(/N=C\[CH:2]1C[CH2:3]1)=[O:1]
product: CP(C)CC1=NC=[CH:2]C[CH2:3][O:1]1
bonds: broken C2-C3; formed O1-C3
barrier: 61.5 ± 0.8 kcal/mol

reactant: CC(/N=C\[NH:2][C:3](C)=O)=[O:1]
product: C/C(=N/C=[NH:2])[O:1][C:3](C)=O
bonds: broken N2-C3; formed O1-C3
barrier: 24.1 ± 0.6 kcal/mol

reactant: C=C/C=N/C(=O)[CH2:1][CH2:2][O:3]C
product: C=C/C=N/C(=O)[CH:1]=[CH2:2].C[OH:3]
bonds: broken C1-H4, C2-O3; formed O3-H4
barrier: 59.5 ± 0.7 kcal/mol

reactant: C=C/C=N/[C:1](CCO[CH3:3])=[O:2]
product: C=C/C=N/[C:1]1([OH:2])CCO[CH2:3]1
bonds: broken C3-H4; formed C1-C3, O2-H4
barrier: 66.9 ± 2.1 kcal/mol

reactant: C=C/C=N/C([CH2:1]COC)=[O:2]
product: C=C/C=N/C(=[CH:1]/COC)[OH:2]
bonds: broken C1-H3; formed O2-H3
barrier: 70.6 ± 0.7 kcal/mol

reactant: C=[CH:2]/C=[N:1]/C(=O)CCOC
product: C=[C:2]=C[NH:1]C(=O)CCOC
bonds: broken C2-H3; formed N1-H3
barrier: 73.2 ± 0.7 kcal/mol

reactant: NC(=O)/C=N/[C:1](C[SH:3])=[O:2]
product: NC(=O)/C=N/[C:1]1([OH:2])C[S:3]1
bonds: broken S3-H4; formed C1-S3, O2-H4
barrier: 35.7 ± 0.6 kcal/mol

reactant: NC(=O)/[CH:3]=N/[C:2](=O)[CH2:1][SH:4]
product: NC(=O)[CH2:3]N=[C:2]=O.[CH2:1]=[S:4]
bonds: broken C1-C2, S4-H5; formed C3-H5
barrier: 44.3 ± 0.6 kcal/mol

reactant: O=C(CS)/N=C/C([NH2:1])=[O:2]
product: O=C(CS)/N=C/C(=[NH:1])[OH:2]
bonds: broken N1-H3; formed O2-H3
barrier: 49.8 ± 0.6 kcal/mol

reactant: NC(=O)/[CH:3]=N/C([CH2:1][SH:4])=[O:2]
product: NC(=O)[CH2:3]/N=C(\[CH:1]=[S:4])[OH:2]
bonds: broken C1-H5, S4-H6; formed O2-H6, C3-H5
barrier: 58.6 ± 0.6 kcal/mol

reactant: NC(/[CH:1]=N/C(=O)CS)=[O:2]
product: NC(=[C:1]=NC(=O)CS)[OH:2]
bonds: broken C1-H3; formed O2-H3
barrier: 62.9 ± 0.6 kcal/mol

reactant: O=C(Cc1c[cH:4]c(C(F)(F)F)c[cH:3]1)[N:1]=[CH2:2]
product: O=C1CC2=C[C@H:4]3C(C(F)(F)F)=C[C@@H:3]2[N:1]1[CH2:2]3
bonds: formed N1-C3, C2-C4
barrier: 53.5 ± 1.1 kcal/mol

reactant: C[Si](C)(C)CC(/N=C\C#[CH:2])=[O:1]
product: C[Si](C)(C)CC1=NC=C=[CH:2][O:1]1
bonds: formed O1-C2
barrier: 30.7 ± 0.8 kcal/mol

reactant: C[Si](C)(C)[CH2:1][C:2](=O)/N=C\C#[CH:3]
product: C[Si](C)(C)[CH2:1][CH:3]=C=CN=[C:2]=O
bonds: broken C1-C2; formed C1-C3
barrier: 72.9 ± 0.8 kcal/mol

reactant: C#C[CH2:2]/C=N\C(CO)=[O:1]
product: C#C/[CH:2]=C/N=C(/CO)[OH:1]
bonds: broken C2-H3; formed O1-H3
barrier: 30.5 ± 0.6 kcal/mol

reactant: OC[C:1](/N=C\[CH2:3]C#[CH:4])=[O:2]
product: OC[CH:1]1N=C[CH:3]=C=[CH:4][O:2]1
bonds: broken C3-H5; formed C1-H5, O2-C4
barrier: 68.3 ± 0.7 kcal/mol